Calculated barriers (electronic energies, gas phase; relative to separate molecules; machine-learned potential)

reactant: C/[N:2]=[CH:1]\S.C1=C[CH:4]=C[CH2:3]1
product: C[NH:2][CH:1](S)[CH:4]1C=C[CH:3]=C1
bonds: broken C3–H5; formed C1–C4, N2–H5
barrier: 23 ± 1 kcal/mol

reactant: C/[N:1]=C\[SH:2].C1=C[CH:4]=[CH:3]C1
product: C[N:1](C=[S:2])[CH:4]1C=CC[CH2:3]1
bonds: broken S2–H5; formed N1–C4, H5–C3
barrier: 25 ± 1 kcal/mol

reactant: C/[N:2]=[CH:1]\S.C1=[CH:3]C[CH:4]=C1
product: C[N:2]1[C@H:1](S)[C@H:4]2C=C[C@@H:3]1C2
bonds: formed C1–C4, N2–C3
barrier: 31 ± 1 kcal/mol

reactant: C1=C[CH:3]=[CH:4]C1.S/[CH:1]=N\[CH3:2]
product: S[C@H:1](N=[CH2:2])[C@@H:3]1C=CC[CH2:4]1
bonds: broken C2–H5; formed C1–C3, H5–C4
barrier: 37 ± 1 kcal/mol

reactant: C/N=C\[SH:1].C1=C[CH:3]=[CH:2]C1
product: C/N=C\[S:1][CH:3]1C=CC[CH2:2]1
bonds: broken S1–H4; formed S1–C3, H4–C2
barrier: 39 ± 2 kcal/mol